Calculated reactions, lowest barriers found (gas phase, electronic energies; relative to separate molecules; products apart, ions in contact; closed-shell steps only)

Reactions of COC(S)N=S.NSC(N)=C=O
* NSC(=[NH2+])[C@H]([O-])CO[C@H](S)N=S, barrier 48.6 ± 2.2 kcal/mol   reaction energy +3.5 ± 2.2 kcal/mol  (addition)
Reactions of C[C@H]1NCB([C@H](C)[SiH3])[C@@H]1C
* C[C@@H]1CCB([C@H](C)[SiH3])CN1, barrier 52.4 ± 0.7 kcal/mol   reaction energy -3.2 ± 0.7 kcal/mol
* C=N[C@H](C)[C@@H](C)B[C@H](C)[SiH3], barrier 64.1 ± 0.7 kcal/mol   reaction energy +21.3 ± 0.7 kcal/mol
* C=C[C@@H](C)B(CN)[C@H](C)[SiH3], barrier 68.8 ± 0.7 kcal/mol   reaction energy +16.3 ± 0.7 kcal/mol
* C.C[C@H]([SiH3])B1CN=C[C@H]1C, barrier 84.0 ± 2.1 kcal/mol   reaction energy +14.3 ± 0.7 kcal/mol  (loss of methane)
Reactions of CCCC(C)C=O
* C/C=C/O.C=CC, barrier 60.2 ± 0.3 kcal/mol   reaction energy +32.0 ± 0.3 kcal/mol  (loss of propene)
* CCC/C(C)=C\O, barrier 73.3 ± 0.3 kcal/mol   reaction energy +7.1 ± 0.3 kcal/mol  ([1,3] hydrogen shift)
* CCC/C(C)=C/O, barrier 74.0 ± 0.3 kcal/mol   reaction energy +7.2 ± 0.3 kcal/mol  ([1,3] hydrogen shift)
* C[C@H]1CCC[C@@H]1O, barrier 77.5 ± 0.3 kcal/mol   reaction energy -5.2 ± 0.3 kcal/mol
Reactions of N[C@H]1CC[C@@](O)(F)C1
* F.NC1CCC(=O)C1, barrier 39.5 ± 0.6 kcal/mol   reaction energy +6.3 ± 0.6 kcal/mol  (loss of hydrogen fluoride)
* CC(O)(F)CCC=N, barrier 95.8 ± 0.6 kcal/mol   reaction energy +4.0 ± 0.6 kcal/mol
* CCC(O)(F)CC=N, barrier 98.3 ± 0.6 kcal/mol   reaction energy +9.8 ± 0.6 kcal/mol
Reactions of CO/C(S)=C/C(=O)CF
* COC(=S)/C=C(\O)CF, barrier 1.9 ± 0.6 kcal/mol   reaction energy -9.8 ± 0.6 kcal/mol  ([1,5] hydrogen shift)
* CO.O=C(C=C=S)CF, barrier 46.6 ± 0.6 kcal/mol   reaction energy +24.4 ± 0.6 kcal/mol  (loss of methanol)
* COC(=S)CC(=O)CF, barrier 50.9 ± 0.6 kcal/mol   reaction energy -5.9 ± 0.6 kcal/mol  ([1,3] hydrogen shift)
* CF.COC(=S)C=C=O, barrier 60.8 ± 0.6 kcal/mol   reaction energy +15.2 ± 0.6 kcal/mol  (loss of fluoromethane)
* O/C(=C\C1(S)CO1)CF, barrier 68.6 ± 0.6 kcal/mol   reaction energy +18.1 ± 0.6 kcal/mol
* CO/C(S)=C/C(O)=C\F, barrier 76.5 ± 0.6 kcal/mol   reaction energy +23.0 ± 0.6 kcal/mol  ([1,3] hydrogen shift)
* COC(S)=C=C(O)CF, barrier 78.6 ± 0.6 kcal/mol   reaction energy +32.2 ± 0.6 kcal/mol  ([1,3] hydrogen shift)
Reactions of CO[C@H]1N[C@](N)(Cl)O1
* COC1[NH+]=C(N)O1.[Cl-], barrier 8.1 ± 0.6 kcal/mol   reaction energy -2.7 ± 0.6 kcal/mol  (dissociation)
* COC=O.N=C(N)Cl, barrier 32.7 ± 0.6 kcal/mol   reaction energy -14.8 ± 0.6 kcal/mol  (retro-[2+2] cycloaddition)
* COC=N.NC(=O)Cl, barrier 33.6 ± 0.6 kcal/mol   reaction energy -17.0 ± 0.6 kcal/mol  (retro-[2+2] cycloaddition)
Reactions of C[C@H](N)[C@@](C)(O)F
* CC(=O)C(C)N.F, barrier 40.7 ± 0.5 kcal/mol   reaction energy +10.6 ± 0.5 kcal/mol  (loss of hydrogen fluoride)
* C.CC(N)C(=O)F, barrier 85.8 ± 0.5 kcal/mol   reaction energy +6.2 ± 0.5 kcal/mol  (loss of methane)
Reactions of CON(CN)CO
* CO.N/C=N/CO, barrier 59.0 ± 0.5 kcal/mol   reaction energy -25.1 ± 0.5 kcal/mol  (loss of methanol)
* CO.NC/N=C/O, barrier 61.4 ± 0.5 kcal/mol   reaction energy -24.3 ± 0.5 kcal/mol  (loss of methanol)
* CO.N/C=N\CO, barrier 63.0 ± 0.5 kcal/mol   reaction energy -24.8 ± 0.5 kcal/mol  (loss of methanol)
* CO.NC/N=C\O, barrier 66.5 ± 0.5 kcal/mol   reaction energy -26.1 ± 0.5 kcal/mol  (loss of methanol)
* CO.OCN1CN1, barrier 68.5 ± 0.5 kcal/mol   reaction energy +15.8 ± 0.5 kcal/mol  (loss of methanol)
* COCN(O)CN, barrier 75.2 ± 0.6 kcal/mol   reaction energy +4.0 ± 0.5 kcal/mol
* C=O.CONCN, barrier 85.1 ± 0.5 kcal/mol   reaction energy +22.5 ± 0.5 kcal/mol  (loss of formaldehyde)